Isomers by computed energy, kJ/mol (gas phase, no zero-point energy; best shapes found)

| isomer | energy |
|---|---|
| CC(C)OC(=N)C=S | 0 |
| CC(C)OC(N)=C=S | 97 ± 2 |
| C/C=[O+]/C(N)=C(\C)[S-] | 168 ± 9 |

| isomer | energy |
|---|---|
| CO[C@@H]1CSC[C@@H]1F | 0 |
| CO[C@]1(C)SC[C@@H]1F | 38 ± 2 |
| C=C(OC)C(F)CS | 49 ± 2 |
| CO/C(C)=C(\F)CS | 69 ± 2 |

| isomer | energy |
|---|---|
| CC1(C)SS[C@H](O)[C@H](Cl)[C@@H]1N | 0 |
| CC(C)(SS)[C@@H](N)[C@@H](Cl)C=O | 58 ± 3 |
| CC(C)(C=N)SSC(O)CCl | 66 ± 3 |

| isomer | energy |
|---|---|
| N#CCc1ccncn1 | 0 |
| N#C/C=C1\C=CN=CN1 | 43 ± 3 |
| C1=NC1c1ccncn1 | 173 ± 3 |